Calculated reactions, lowest barriers found (electronic energies, gas phase; reactants and products apart; from a machine-learned potential)

Reactions of CC1(O)C/C1=N/[SiH3]

| product | barrier (kJ/mol) | reaction energy (kJ/mol) | kind |
|---|---|---|---|
| C=C(N[SiH3])C(C)=O | 59 ± 2 | -178 ± 2 |  |
| C=C(N=[SiH2])C(C)O | 154 ± 2 | -19 ± 2 |  |
| CC1=CC/1=N/[SiH3].O | 262 ± 2 | 66 ± 2 | loss of water |

* * *

Reactions of C=C(C)OF.N=C=C1ONS1

| product | barrier (kJ/mol) | reaction energy (kJ/mol) | kind |
|---|---|---|---|
| CC(=O)CC(=N)[C-]1ON=[S+]1.F | -5 ± 9 | -532 ± 3 |  |

* * *

Reactions of OCPCCCF

| product | barrier (kJ/mol) | reaction energy (kJ/mol) | kind |
|---|---|---|---|
| C=O.FCCCP | 229 ± 2 | 85 ± 2 | loss of formaldehyde |
| C=PCCCF.O | 234 ± 2 | 40 ± 2 | loss of water |
| C=CCPCO.F | 271 ± 2 | 54 ± 2 | loss of hydrogen fluoride |
| C=[PH](O)CCCF | 294 ± 2 | -3 ± 2 | [1,2] shift of a group |
| F.OCP1CCC1 | 347 ± 9 | 35 ± 2 | loss of hydrogen fluoride |
| C=PCO.CCF | 384 ± 9 | 99 ± 2 |  |